Computed reactions, easiest found (gas phase, electronic energies; machine-learned potential)

reaction, barrier, reaction energy (kcal/mol)
CC(=O)[C@@]1(N)C(=O)[C@@]1(C)Cl>>CC(=O)C(=[NH2+])/C([O-])=C(\C)Cl  6.0 ± 0.7  -3.3 ± 2.1
CC(=O)[C@@]1(N)C(=O)[C@@]1(C)Cl>>C=C(O)[C@@]1(N)C(=O)[C@@]1(C)Cl  69.1 ± 0.7  11.3 ± 0.7